[1,4] shift of a group, calculated barrier and reaction energy (gas phase, electronic energies; closed-shell steps only; machine-learned potential)

(barrier, reaction energy; eV)
- O=NC#COC1CO1 → O=NC1=[C-][O+]=CCO1: 1.47 ± 0.03, 0.65 ± 0.02
- CC1N/C1=N/N=C=S → CC1C(=N)[N-]N1C#[S+]: 1.64 ± 0.02, 0.68 ± 0.03
- C[N+](C)=CCOC(F)(F)F → CN(C)C(F)C[O+]=C(F)F: 2.04 ± 0.03, 2.01 ± 0.03
- C/N=C/C(=C=S)OCNC=O → C/N=C/C([O-])=C=[S+]CNC=O: 2.43 ± 0.09, 0.93 ± 0.03
- CC#CSCOCC → C=[S+]/[C-]=C(/C)OCC: 2.95 ± 0.02, 1.25 ± 0.02